Lowest calculated barriers found (gas phase, electronic energies; products apart; closed-shell steps only; machine-learned potential)

reaction, barrier, reaction energy (kcal/mol)
CSSC -> C.C=S=S | 66 ± 2 | 28 ± 1
CSSC -> C=S.CS | 71 ± 1 | 32 ± 1
CSSCCN -> CSS[CH-]C[NH3+] | 60 ± 1 | 44 ± 1
CSSCCN -> C=CSSC.N | 60 ± 1 | 15 ± 1
CSSCCN -> C=CN.CSS | 61 ± 1 | 21 ± 1
CSSCCN -> CSNCCS | 71 ± 1 | 16 ± 1
CSSCCN -> CS.NCC=S | 72 ± 1 | 29 ± 1
CSSCCN -> C=S.NCCS | 73 ± 1 | 33 ± 1
CSSCCN -> C=N.CSSC | 81 ± 2 | 23 ± 1